Loss of hydrogen chloride, calculated barrier and reaction energy (gas phase, no zero-point energy; products apart; closed-shell steps only; ±0.6 kcal/mol)

(barrier, reaction energy; kcal/mol)
CC(O)(Cl)N1C2N=S21 | CC(=O)N1C2N=S21.Cl | 20 | -1
CCN1CCC(Cl)C1 | CCN1CC=CC1.Cl | 58 | +20
C/C=C1\C[C@@](N)(Cl)[C@H]2S[C@@H]12 | C/C=C1\CC(=N)[C@H]2S[C@@H]12.Cl | 27 | +15
C=C1C[C@@](F)(Cl)N[C@@H]1O | C=C1CC(F)=NC1O.Cl | 28 | +14